Loss of hydrogen sulfide, calculated (electronic energies, gas phase; closed-shell steps only; from a machine-learned potential, ±0.6 kcal/mol)

(barrier; kcal/mol)
CC(CF)CCS | C=CC(C)CF.S | 70.5
N=C=C1OCN[C@@H](S)[C@@H]1O | N=C=C1OCNC=C1O.S | 55.8
CS[C@@H]1N=C(C)[Si@@](C)(S)N1 | CSc1nc(C)[si](C)[nH]1.S | 68.8
C=NC(C)(Cl)CCS | C=CC(C)(Cl)N=C.S | 76.1
O=C1CCC(S)CC1 | O=C1CC=CCC1.S | 71.1
CN/C(CS)=C(/N)Cl | C=C(NC)C(=N)Cl.S | 35.0
CN(N)/C(SS)=C(\N)O | CN(N)C(=S)C(N)=O.S | 22.4
CC(C)([C@H](N)O)[C@@H](O)S | CC(C)(C=O)C(N)O.S | 44.8
CC(=C=C(N)S)C(C)N | CC(=C=C=N)C(C)N.S | 55.6
FC1(S)CCCN1 | FC1=NCCC1.S | 43.8
FC#CC1(S)NCNO1 | FC#CC1=NCNO1.S | 37.4
N[C@@]1(S)OC[C@H](O)C1=C=O | N=C1OCC(O)C1=C=O.S | 25.5